Calculated barriers (gas phase, no zero-point energy; relative to separate molecules; closed-shell steps only; from a machine-learned potential)

C=COCC(CC)OC=C

| product | barrier (kcal/mol) | kind |
|---|---|---|
| C=CO/C=C\CC.CC=O | 51.8 ± 0.4 | loss of acetaldehyde |
| C=COC/C=C\C.CC=O | 53.3 ± 0.4 | loss of acetaldehyde |
| C=COC(=C)CC.CC=O | 53.5 ± 0.4 | loss of acetaldehyde |
| C=COCC(CC)CC=O | 72.2 ± 2.0 | [1,3] shift of a group |
| C#C.C=COC(CC)CO | 83.2 ± 0.4 | loss of acetylene |
| C#C.C=COCC(O)CC | 84.7 ± 0.4 | loss of acetylene |

C[C@](F)(Cl)[C@@]1(C)C[C@H]1C=N

| product | barrier (kcal/mol) | kind |
|---|---|---|
| C=C(C/C=C/N)C(C)(F)Cl | 62.8 ± 0.7 |  |
| C/C(=C/C=C\N)C(C)(F)Cl | 63.3 ± 0.7 |  |
| C=C(Cl)[C@@]1(C)C[C@H]1C=N.F | 64.9 ± 0.7 | loss of hydrogen fluoride |
| CC(F)(Cl)C(C)(C)C=C=N | 67.4 ± 2.1 |  |
| C[C@](F)(Cl)[C@@]1(C)C/C1=C\N | 68.5 ± 0.7 | [1,3] hydrogen shift |
| C#N.CC(F)(Cl)C1(C)CC1 | 103.4 ± 0.8 | loss of hydrogen cyanide |

C=[O+]CCCO

| product | barrier (kcal/mol) | kind |
|---|---|---|
| COCCC=[OH+] | 14.9 ± 0.2 | [1,5] hydrogen shift |
| C[OH+]CCC=O | 16.6 ± 0.2 |  |
| C[O+]1CCC1O | 17.4 ± 0.2 |  |
| C=O.CCC=[OH+] | 32.7 ± 0.2 | loss of formaldehyde |
| C=O.C[CH+]CO | 36.5 ± 0.2 | loss of formaldehyde |
| C/[O+]=C/CCO | 43.9 ± 0.2 |  |
| [H][H].[OH+]=C1CCOC1 | 48.8 ± 0.2 | loss of hydrogen |
| [CH]OCCC[OH2+] | 105.4 ± 0.2 | [1,6] hydrogen shift |

CO/C(=N/C(C)C)C(C)=S

| product | barrier (kcal/mol) | kind |
|---|---|---|
| CO/C(N=C(C)C)=C(\C)S | 32.9 ± 0.7 | [1,5] hydrogen shift |
| CO[C@]1(N=C(C)C)S[C@@H]1C | 37.3 ± 0.7 |  |
| COC1=N[C@H](C)C[C@]1(C)S | 58.7 ± 0.7 |  |
| C=C(S)/C(=N\C(C)C)OC | 60.2 ± 0.7 | [1,3] hydrogen shift |
| C/C=N/C(OC)=C(\C)SC | 82.8 ± 0.7 | [1,5] shift of a group |

C/C=C(\CC)C1OC1=O

| product | barrier (kcal/mol) | kind |
|---|---|---|
| CCC1=CC(=O)OC1C | 28.3 ± 0.6 | [3,3] sigmatropic shift |
| C/C=C(/C=O)CC.[C-]#[O+] | 28.5 ± 0.4 | retro-[2+1] cycloaddition |

CC(=O)O.[CH2-][S+](C)C

| product | barrier (kcal/mol) | kind |
|---|---|---|
| C=C([O-])O.C[S+](C)C | 19.5 ± 0.6 | hydrogen transfer between molecules |
| C.[CH2-][S+](C)OC(C)=O | 33.3 ± 0.6 |  |
| [CH2-][S+](C)C(C)(O)OC | 62.7 ± 2.1 |  |
| [CH2-][S+](C)CC(C)(O)O | 79.2 ± 0.6 | addition |